[1,2] shift of a group: 6 computed examples (electronic energies, gas phase; closed-shell steps only)

barrier, reaction energy in eV
- CC(Br)(CCl)N=S → C/[N+]([S-])=C(\Br)CCl: 2.54 ± 0.09, -0.12 ± 0.09
- CC1CN(CF)CS1 → [CH2-][S+]1C(C)CN1CF: 3.43 ± 0.09, +2.51 ± 0.03
- COC(=O)/C=C\[SiH3-]OO → CO/C([O-])=C/C([SiH3])OO: 0.65 ± 0.03, +0.23 ± 0.03
- BC1=NCSC1 → BN1[C]CSC1: 0.82 ± 0.02, +0.71 ± 0.02
- CN1CCC1SN → CN1CC[CH-][S+]1N: 2.44 ± 0.09, +1.25 ± 0.02
- B[C@]12CC[C@H](CCN1C)S2 → C[N+]1=C2[BH2-]SC(CC2)CC1: 0.11 ± 0.03, -0.54 ± 0.03